Calculated relative energies of isomers, kcal/mol (gas phase, electronic energies; best shapes found; from a machine-learned potential, ±0.6 kcal/mol)

isomer,energy
C=C1C(=O)CSCN1C,0.0
C=C1C(O)=CSCN1C,5.5
CC1=[N+](C)CSC=C1[O-],18.8
[CH2-][N+]1=C(C)C(O)=CSC1,25.9